Computed reactant, transition state and product (gas phase, no zero-point energy; machine-learned potential, ±0.5 kcal/mol)

C/C=C/CC#CN1CP1 → C/C=C/C/C=[C-]\[N+]1=PC1 ([1,4] hydrogen shift)

Reactant (Å):
C 2.98 -1.67 1.14
C 2.29 -0.38 0.82
C 1.63 -0.14 -0.31
C 0.94 1.17 -0.61
C -0.49 0.99 -0.86
C -1.67 0.81 -1.06
N -2.99 0.64 -1.33
C -3.93 0.96 -0.26
P -3.83 -0.81 -0.74
H 4.04 -1.51 1.35
H 2.89 -2.37 0.31
H 2.54 -2.13 2.03
H 2.34 0.40 1.57
H 1.56 -0.91 -1.07
H 1.09 1.86 0.22
H 1.40 1.63 -1.49
H -3.50 1.24 0.69
H -4.79 1.53 -0.59
H -2.94 -1.13 0.32

Transition state (Å), 46.6 kcal/mol above it:
C 2.41 -2.14 1.33
C 1.92 -0.77 1.02
C 1.38 -0.40 -0.14
C 0.89 0.99 -0.43
C -0.55 0.99 -0.79
C -1.44 1.48 -1.58
N -2.73 1.11 -1.66
C -3.56 1.35 -0.49
P -3.10 -0.40 -0.85
H 3.48 -2.14 1.56
H 2.24 -2.82 0.49
H 1.90 -2.55 2.21
H 2.02 -0.02 1.80
H 1.27 -1.13 -0.94
H 1.05 1.62 0.44
H 1.44 1.43 -1.26
H -3.06 1.82 0.36
H -4.56 1.70 -0.70
H -1.42 0.06 -0.24

Product (Å), at 13.2 kcal/mol:
C 3.59 -1.37 0.34
C 2.57 -0.27 0.39
C 1.36 -0.35 -0.16
C 0.33 0.75 -0.10
C -0.90 0.29 0.65
C -2.09 0.21 0.12
N -3.19 0.12 -0.46
C -4.31 1.07 -0.60
P -4.46 -0.61 -1.37
H 4.49 -1.03 -0.17
H 3.20 -2.23 -0.19
H 3.88 -1.68 1.34
H 2.85 0.64 0.91
H 1.06 -1.25 -0.67
H 0.76 1.62 0.40
H 0.04 1.05 -1.10
H -4.79 1.29 0.34
H -4.05 1.93 -1.20
H -0.77 -0.00 1.69

Bond lengths, start to saddle to product (Å; atoms in order): P9–H19 1.42, 1.84, 4.84; C5–H19 3.45, 1.38, 1.09


C#C/N=C(\O)CN → C=C=NC(=O)CN ([1,5] hydrogen shift)

Reactant (Å):
C 2.85 0.64 1.14
C 1.87 0.51 0.44
N 0.77 0.36 -0.32
C -0.26 -0.12 0.28
O -0.32 -0.46 1.57
C -1.56 -0.34 -0.44
N -1.58 -0.00 -1.85
H 3.75 0.78 1.69
H 0.55 -0.28 1.97
H -2.33 0.23 0.08
H -1.83 -1.39 -0.31
H -1.32 0.97 -1.97
H -0.86 -0.53 -2.33

Transition state (Å), 24.9 kcal/mol above it:
C 2.41 0.44 1.38
C 1.82 0.53 0.27
N 0.79 0.40 -0.48
C -0.23 -0.11 0.28
O -0.11 -0.37 1.49
C -1.55 -0.34 -0.43
N -1.60 -0.01 -1.83
H 3.30 0.57 1.97
H 1.27 -0.00 1.75
H -2.30 0.23 0.12
H -1.80 -1.39 -0.28
H -1.36 0.96 -1.97
H -0.90 -0.54 -2.33

Product (Å), at -10.2 kcal/mol:
C 2.47 0.46 1.09
C 1.17 0.54 0.98
N -0.04 0.69 0.88
C -0.96 -0.38 0.67
O -1.20 -1.18 1.53
C -1.67 -0.30 -0.67
N -0.87 0.10 -1.81
H 3.10 0.59 0.23
H 2.91 0.25 2.06
H -2.49 0.40 -0.55
H -2.11 -1.28 -0.84
H -0.48 1.02 -1.67
H -0.10 -0.54 -1.95

Bond lengths, start to saddle to product (Å; atoms in order): O5–H9 0.97, 1.45, 4.39; C1–H9 2.62, 1.28, 1.08


C[C@@H]1[C@@H](F)[C@@]12C=N2 → C=CC(F)C1=NC1

Reactant (Å):
C 0.65 0.98 1.29
C 0.69 0.16 0.03
C -0.17 0.59 -1.16
F 0.35 0.48 -2.42
C -0.49 -0.62 -0.41
C -1.06 -1.91 -0.50
N -1.74 -1.17 0.26
H 0.90 0.37 2.16
H -0.35 1.38 1.46
H 1.35 1.81 1.24
H 1.65 -0.25 -0.26
H -0.78 1.49 -1.06
H -1.07 -2.93 -0.88

Transition state (Å), 55.1 kcal/mol above it:
C 0.79 0.52 1.02
C 0.90 0.70 -0.39
C -0.31 0.76 -1.20
F -0.03 0.81 -2.54
C -0.97 -0.55 -0.77
C -0.76 -1.46 0.34
N -1.82 -0.65 0.27
H 0.31 -0.60 1.18
H 0.01 1.10 1.52
H 1.72 0.52 1.57
H 1.73 0.20 -0.88
H -1.01 1.55 -0.94
H -0.63 -2.51 0.57

Product (Å), at -16.9 kcal/mol:
C 1.20 1.95 0.65
C 1.01 0.81 -0.00
C -0.27 0.49 -0.71
F -0.01 0.26 -2.05
C -0.91 -0.73 -0.15
C -0.93 -2.15 0.09
N -1.90 -1.04 0.55
H -0.31 -2.59 0.86
H 0.43 2.71 0.69
H 2.12 2.15 1.17
H 1.77 0.04 -0.04
H -0.97 1.32 -0.64
H -1.30 -2.82 -0.67

Changing bonds at start, saddle and product (Å; atoms numbered as listed): C1–H8 1.09, 1.23, 4.79; C2–C5 1.48, 2.28, 2.46; C6–H8 4.02, 1.61, 1.08